Computed barriers and reaction energies (electronic energies, gas phase; products apart; closed-shell steps only; from a machine-learned potential)

C=[C:1]=C=[N:2][C:3](C)(CC)N=[O:4] → C=[C:1](C#[N:2])[O:4]/N=[C:3](/C)CC ([3,3] sigmatropic shift): broken N2–C3; formed C1–O4; barrier 15.1 ± 0.7 kcal/mol, energy change -52.9 ± 0.7 kcal/mol

C=[C:1]=C=[N:2][C:3](C)(N=O)[CH2:4]C → C/[C:3](N=O)=[CH:4]/C.C=[CH:1]C#[N:2] (fragmentation): broken N2–C3, C4–H5; formed C1–H5; barrier 31.6 ± 0.8 kcal/mol, energy change -23.4 ± 0.7 kcal/mol

C=C=C=N[C:1](C)(N=[O:4])[CH2:2][CH3:3] → C=C=C=N/[C:1](C)=N/[OH:4].[CH2:2]=[CH2:3] (loss of ethylene): broken C1–C2, C3–H5; formed O4–H5; barrier 46.0 ± 0.7 kcal/mol, energy change +10.3 ± 0.7 kcal/mol

C=C=[C:1]=N[C:2](C)(N=O)[CH2:3][CH3:4] → C=C=[CH:1]/N=[C:2](\C)N=O.[CH2:3]=[CH2:4] (loss of ethylene): broken C2–C3, C4–H5; formed C1–H5; barrier 53.8 ± 0.7 kcal/mol, energy change +18.8 ± 0.7 kcal/mol

CS/C(=C(/CO)N=O)[CH2:1]C[NH2:2] → CSC(/C(CO)=N/[O-])=[CH:1]/C[NH3+:2] ([1,3] hydrogen shift): broken C1–H3; formed N2–H3; barrier 56.1 ± 0.8 kcal/mol, energy change +38.7 ± 0.8 kcal/mol

NCC/C(=C(\CO)N=[O:3])[S:2][CH3:1] → NCCC(/C(CO)=N\[O:3][CH3:1])=[S:2] ([1,5] shift of a group): broken C1–S2; formed C1–O3; barrier 60.7 ± 0.8 kcal/mol, energy change -7.3 ± 0.8 kcal/mol

NCC/[C:2](S[CH3:1])=C(\CO)N=[O:3] → NCC[CH:2]1S[CH2:1][O:3]N=C1CO (rearrangement): broken C1–H4; formed C1–O3, C2–H4; barrier 72.8 ± 0.8 kcal/mol, energy change -17.3 ± 0.8 kcal/mol

CS/[C:1](C[CH2:2]N)=C(/CO)N=[O:3] → CS[C@@:1]1(/C(CO)=N/[OH:3])C[C@H:2]1N (rearrangement): broken C2–H4; formed C1–C2, O3–H4; barrier 75.0 ± 2.1 kcal/mol, energy change -7.4 ± 0.8 kcal/mol

CC([NH:1]C)=[C:2]=CC(C)C → CC(=[N:1]\C)/[CH:2]=C/C(C)C ([1,3] hydrogen shift): broken N1–H3; formed C2–H3; barrier 47.9 ± 0.6 kcal/mol, energy change -17.4 ± 0.6 kcal/mol

CC(C)[CH:4]=C=[C:3](C)[NH:2][CH3:1] → CC(C)[CH2:4]C#[C:3]C.[CH2:1]=[NH:2] (fragmentation): broken C1–H5, N2–C3; formed C4–H5; barrier 50.2 ± 0.6 kcal/mol, energy change +18.7 ± 0.6 kcal/mol